Lowest calculated barriers found (gas phase, no zero-point energy; relative to separate molecules)

Start: C=CC(=C)C.O=C(O)CO
- CC1=CCOC(O)(CO)C1: barrier 1.55 ± 0.02 eV, ΔE = -0.45 ± 0.02 eV  ([4+2] cycloaddition)
- C/C=C(/C)CC(O)C(=O)O: barrier 2.11 ± 0.09 eV, ΔE = -1.00 ± 0.02 eV  (addition)
- C=C(C)C(C)OCC(=O)O: barrier 2.20 ± 0.02 eV, ΔE = -0.50 ± 0.02 eV  (addition)
- C=CC(C)COCC(=O)O: barrier 2.75 ± 0.02 eV, ΔE = -0.29 ± 0.02 eV  (addition)